Calculated start, saddle point and product (gas phase, electronic energies; ±0.03 eV)

CCC[C@H](N)[C@@H](O)OC → CCCC(N)C=O.CO (loss of methanol)

24
reactant, positions in Å
C 2.927 1.905 1.062
C 1.953 1.444 -0.012
C 0.909 0.482 0.537
C -0.116 0.049 -0.499
N -0.909 1.194 -0.924
C -0.963 -1.112 0.017
O -1.728 -0.778 1.148
O -1.774 -1.524 -1.048
C -2.466 -2.731 -0.785
H 3.671 2.591 0.660
H 2.399 2.419 1.866
H 3.454 1.059 1.504
H 1.451 2.302 -0.459
H 2.497 0.950 -0.821
H 1.407 -0.406 0.937
H 0.382 0.940 1.380
H 0.405 -0.333 -1.382
H -1.278 1.699 -0.128
H -1.682 0.901 -1.508
H -0.323 -1.938 0.343
H -2.282 -0.033 0.894
H -1.762 -3.535 -0.558
H -3.158 -2.618 0.051
H -3.018 -2.981 -1.686

24
transition state, 1.95 eV above the reactant
C 3.096 1.753 1.055
C 2.084 1.284 0.020
C 0.918 0.542 0.655
C -0.156 0.148 -0.356
N -0.812 1.335 -0.877
C -1.108 -0.808 0.339
O -2.014 -0.317 1.153
O -2.246 -1.269 -0.787
C -2.444 -2.678 -0.905
H 3.934 2.267 0.588
H 2.633 2.443 1.763
H 3.494 0.913 1.626
H 1.695 2.133 -0.541
H 2.574 0.627 -0.702
H 1.288 -0.354 1.164
H 0.447 1.163 1.422
H 0.316 -0.383 -1.187
H -1.392 1.719 -0.138
H -1.444 1.075 -1.624
H -0.642 -1.769 0.602
H -2.738 -0.790 0.144
H -1.627 -3.099 -1.486
H -2.477 -3.143 0.081
H -3.382 -2.847 -1.425

24
product, +0.34 eV relative to the reactant
C 3.268 1.962 1.352
C 2.395 1.151 0.407
C 1.218 0.510 1.128
C 0.305 -0.289 0.194
N -0.309 0.572 -0.791
C -0.652 -1.103 1.037
O -1.858 -1.087 0.933
O -2.933 -0.765 -1.706
C -3.672 -1.904 -2.109
H 4.103 2.419 0.824
H 2.694 2.763 1.820
H 3.675 1.339 2.148
H 2.017 1.778 -0.397
H 2.990 0.365 -0.064
H 1.589 -0.146 1.920
H 0.620 1.284 1.619
H 0.929 -1.026 -0.328
H -0.903 1.251 -0.331
H -0.913 0.048 -1.414
H -0.177 -1.747 1.800
H -2.781 -0.822 -0.755
H -3.831 -1.823 -3.180
H -3.131 -2.832 -1.907
H -4.645 -1.951 -1.617

Changing bonds at start, saddle and product (Å; atoms numbered as listed): C6–O8 1.40, 1.67, 3.58; O7–H21 0.96, 1.33, 1.94; O8–H21 2.50, 1.16, 0.96